Calculated relative energies of isomers, kcal/mol (gas phase, no zero-point energy; best shapes found; ±0.4 kcal/mol)

S=C=CCC(=S)Cl  0.0
S=C(Cl)C1CC1=S  12.2
S=C(Cl)SC1=CC1  30.2

Clc1cc[nH]n1  0.0
Clc1ccn[nH]1  1.3
N=C=CC(=N)Cl  19.7
ClC1C=CN=N1  30.7
Clc1c[c-][nH+][nH]1  51.2